Calculated reactions, lowest barriers found (electronic energies, gas phase; relative to separate molecules; machine-learned potential, ±0.04 eV)

reaction, reaction energy, barrier (eV)
C=C1CC1(Cl)Cl.O=C=C1CC1O>>O=C=C(/C=C/O)CC1CC1(Cl)Cl  -2.45  1.42
C=C1CC1(Cl)Cl.O=C=C1CC1O>>O=C(CC1=CC1(Cl)Cl)[C@@H]1C[C@H]1O  -1.63  1.46
C=C1CC1(Cl)Cl.O=C=C1CC1O>>O=C(CC1CC1(Cl)Cl)C1=C(O)C1  -1.35  1.59